Calculated reactions, lowest barriers found (gas phase, electronic energies; closed-shell steps only; ±0.8 kcal/mol)

reaction, barrier, reaction energy (kcal/mol)
Cc1ccc(COCN)cc1 >> CC1=C[C@@H]2NCOC[C@H]2C=C1  86.8  19.3
Cc1ccc(COCN)cc1 >> C=C1C=CC(COCN)C=C1  101.1  28.0